Computed reactions, easiest found (gas phase, no zero-point energy; products apart)

From C=NC1OCP1

| product | reaction energy (kJ/mol) | barrier (kJ/mol) |
|---|---|---|
| C=NC=O.C=P | 27 ± 2 | 192 ± 9 |
| C=NC=P.C=O | 63 ± 2 | 192 ± 2 |
| C=N/C=P/CO | -14 ± 2 | 242 ± 2 |